Isomers by computed energy, eV (electronic energies, gas phase; best shapes found; ±0.03 eV)

C=CC(F)(F)SS < CC1S(=S)C1(F)F < FC(F)=CC[SH]=S
0.00, 0.75, 0.96

C[C@H]1C(=O)C[C@H](F)C1(C)C < CC1=C(O)CC(F)C1(C)C < CC(=C=O)C(C)(C)C(C)F < CC1(C)[C@@](C)(C=O)[C@@]1(C)F < C[C@H](F)[C@]1(C)C[C@]1(C)C=O
0.00, 0.48, 1.01, 1.28, 1.38